Isomers, calculated energies in eV (electronic energies, gas phase; best shapes found; machine-learned potential)

CC[C@H]1OCC(=O)[C@]1(C)N  0.00
CC[C@H]1OC=C(O)[C@]1(C)N  0.48 ± 0.03
C/C=C/[C@@](C)(N)[C@@H](O)C=O  0.54 ± 0.03
CC[C@H]1OC[C@]2(O)N[C@]12C  0.79 ± 0.03
CCCO/C=C(/O)C(C)=N  0.82 ± 0.03

C=C1CB(S)CN1C  0.00
C=C(C)N(C)CB=S  0.48 ± 0.02
C=C(/C=[BH-]/S)[N+](=C)C  2.35 ± 0.02

NC1=PSCC(N)C1  0.00
N=C1CC(N)CSP1  0.11 ± 0.02
CC(N)CC(=N)P=S  0.38 ± 0.02
CC(=N)PSCC=N  0.67 ± 0.02
CSPC(=N)CC=N  0.70 ± 0.02
C=C(N)PSCC=N  0.85 ± 0.02
NC(=P)CC(N)C=S  1.23 ± 0.02

C/C=C/C(C)CCC  0.00
C=CCC(C)CCC  0.13 ± 0.01
CCCC(C)C1CC1  0.34 ± 0.01

CCC(=O)C(N)S  0.00
CCC(=O)CNS  0.46 ± 0.02
CCC1(O)CNS1  1.01 ± 0.02
CC/C(O)=C\NS  1.07 ± 0.02
C/C=C(/O)CNS  1.09 ± 0.02

C/C(O)=C(/O)C(=O)P  0.00
O=C(P)/C(O)=C\CO  0.41 ± 0.03
OC1=C(P)OCC1O  0.51 ± 0.03
O=C(P)[C@]1(O)C[C@H]1O  0.79 ± 0.03
CO/C(P)=C(/O)C=O  0.86 ± 0.03
O[C@]12O[C@H]1CO[C@@H]2P  1.04 ± 0.03
OCC(O)C(O)=C=P  1.24 ± 0.03